Calculated relative energies of isomers, eV (gas phase, electronic energies; best shapes found; from a machine-learned potential, ±0.03 eV)

| isomer | energy |
|---|---|
| CN([SiH](C)O)C(C)(C)C | 0.00 |
| C[SiH2]N(C)CC(C)(C)O | 1.79 |
| C[SiH2]N(C)C(C)(C)CO | 1.98 |

| isomer | energy |
|---|---|
| C=C1C[C@H](O)[C@@](F)(OCC)O1 | 0.00 |
| C=C1COCC(F)(OCC)O1 | 0.65 |
| C=C(C)OC(F)(C=O)OCC | 0.68 |
| CCO/C(F)=C/OCC(C)=O | 1.18 |

| isomer | energy |
|---|---|
| CC(C)(C)COC(=O)COP(=O)(O)O | 0.00 |
| CC(C)(CO)CC(=O)COP(=O)(O)O | 0.47 |
| CC(C)(C)COC1(O)COP(=O)(O)O1 | 0.69 |

| isomer | energy |
|---|---|
| NCCN(S)C(=O)Cl | 0.00 |
| OC1(Cl)NCCN1S | 0.22 |
| NCCO/C(Cl)=N/S | 0.73 |